Computed activation energies (gas phase, no zero-point energy; relative to separate molecules; closed-shell steps only)

Reactant: C=C[C@H](O)N[C@H](N)CC
Product: C=CC=O.CCC(N)N
Barrier: 185 ± 3 kJ/mol

Reactant: C=C[C@H](O)N[C@H](N)CC
Product: C=C/C=N/C(N)CC.O
Barrier: 214 ± 3 kJ/mol

Reactant: ON=C=NN[C@H]1O[C@@H]1O
Product: ON=C=N/N=C/C(O)O
Barrier: 141 ± 3 kJ/mol

Reactant: ON=C=NN[C@H]1O[C@@H]1O
Product: O=CC(O)NN=C=NO
Barrier: 161 ± 3 kJ/mol

Reactant: ON=C=NN[C@H]1O[C@@H]1O
Product: ON=C=N/N=C\C(O)O
Barrier: 233 ± 3 kJ/mol

Reactant: C=C(C)OPC.CSC#CN=O
Product: C=C(CC(=C=NO)SC)OPC
Barrier: 67 ± 4 kJ/mol

Reactant: C=C(C)OPC.CSC#CN=O
Product: C=C(C#N)SC.CPOC(C)=O
Barrier: 84 ± 4 kJ/mol

Reactant: C=C(C)OPC.CSC#CN=O
Product: C=C(C)O[P-]C.C[S+]=C=C=NO
Barrier: 86 ± 9 kJ/mol

Reactant: C=C(C)OPC.CSC#CN=O
Product: CPOC1(C)CON=C=C1SC
Barrier: 111 ± 9 kJ/mol

Reactant: C/C=C(\C)CC(OC)OC
Product: C/C=C(C)/C=C/OC.CO
Barrier: 290 ± 2 kJ/mol

Reactant: C/C=C(\C)CC(OC)OC
Product: C.C/C=C(\C)CC=O.C=O
Barrier: 394 ± 2 kJ/mol

Reactant: C/C=C(\C)CC(OC)OC
Product: C/C=C(\C)C(COC)OC
Barrier: 440 ± 2 kJ/mol

Reactant: CNC1=CS1
Product: C[NH+]=C=C[S-]
Barrier: 19 ± 2 kJ/mol

Reactant: CNC1=CS1
Product: S=C1CCN1
Barrier: 136 ± 1 kJ/mol

Reactant: CNC1=CS1
Product: CNC=C=S
Barrier: 142 ± 2 kJ/mol

Reactant: COC(F)C=N
Product: C=O.N/C=C/F
Barrier: 248 ± 2 kJ/mol

Reactant: COC(F)C=N
Product: COC=C=N.F
Barrier: 284 ± 2 kJ/mol

Reactant: COC(F)C=N
Product: CNC(F)C=O
Barrier: 289 ± 2 kJ/mol

Reactant: COC(F)C=N
Product: CO/C(F)=C\N
Barrier: 310 ± 2 kJ/mol

Reactant: COC(F)C=N
Product: C#N.COCF
Barrier: 445 ± 9 kJ/mol

Reactant: C[C@H]1CC(=[OH+])O[C@@H]1C
Product: C[CH+]C[C@@]1(O)O[C@@H]1C
Barrier: 332 ± 1 kJ/mol

Reactant: C[C@H]1CC(=[OH+])O[C@@H]1C
Product: CC1=CC(=[OH+])OC1C.[H][H]
Barrier: 341 ± 2 kJ/mol

Reactant: C[C@H]1CC(=[OH+])O[C@@H]1C
Product: C=C(O)[O+]1[C@H](C)[C@H]1C
Barrier: 343 ± 1 kJ/mol

Reactant: CC/C(=C\C(=C/N)CN)CS
Product: CCC(/C=C(\C=N)CN)CS
Barrier: 145 ± 3 kJ/mol